Calculated reaction energies (gas phase, no zero-point energy; products apart; closed-shell steps only; ±0.02 eV)

**S=C(Cl)CCCC1CO1**
* Cl.S=C=CCCC1CO1, energy change 0.98 eV  (loss of hydrogen chloride)
* C=C(S)Cl.C=CC1CO1, energy change 1.39 eV
* O=CCCCCC(=S)Cl, energy change -0.92 eV
* OC/C=C/CCC(=S)Cl, energy change -0.43 eV
* OC/C=C\CCC(=S)Cl, energy change -0.36 eV
* CC(=O)CCCC(=S)Cl, energy change -1.24 eV

**C=CCN[SiH](C)F**
* C[C@H]1CN[Si@]1(C)F, energy change -0.37 eV
* C=CC.C[Si](=N)F, energy change 1.55 eV  (loss of propene)
* C[Si]1(F)C=CCN1.[H][H], energy change 0.32 eV  (loss of hydrogen)
* C[Si]1(F)CCCN1, energy change -1.09 eV
* C[C@H]1CN1[Si@H](C)F, energy change 0.41 eV
* C[C@H]1CN1[Si@@H](C)F, energy change 0.41 eV
* CC[C@H]1CN[Si@H]1F, energy change 0.15 eV
* CC/C=N\[SiH](C)F, energy change -0.10 eV
* C.C=CC/N=[SiH]\F, energy change 2.37 eV  (loss of methane)

**C[SiH]1CN2C=CN=C21**
* C[SiH]1[C]N=CC=NC1, energy change 1.92 eV  (ring opening)
* C[Si@H]1C[C@@H]2C=N[C]N21, energy change 1.61 eV
* C[Si@H]1[C@@H]2N3CC=N[C@@]231, energy change 2.49 eV
* C=C=NC1=NC[SiH]1C, energy change 1.71 eV